Substituent effects on [R]CC(C)OC(C)=O ([1,3] hydrogen shift), computed (gas phase, no zero-point energy; closed-shell steps only; lowest routes found; from a machine-learned potential)

R = silyl: CC(=O)OC(C)C[SiH3] → C=C(O)OC(C)C[SiH3]

R,barrier / eV,reaction energy / eV
acetyl,3.25 ± 0.02,+1.13 ± 0.02
mercapto,3.21 ± 0.02,+1.14 ± 0.02
carbamoyl,3.25 ± 0.03,+1.18 ± 0.03
fluoro,3.23 ± 0.02,+1.17 ± 0.02
dimethylamino,3.30 ± 0.03,+1.28 ± 0.03
silyl,3.25 ± 0.02,+1.16 ± 0.02
fluoromethyl,3.18 ± 0.03,+1.19 ± 0.03
carboxymethyl,3.25 ± 0.02,+1.21 ± 0.02
2-hydroxyethyl,3.18 ± 0.02,+1.25 ± 0.02
propargyl,3.27 ± 0.02,+1.15 ± 0.02
ethynyl,3.22 ± 0.02,+1.24 ± 0.02
hydroxymethyl,3.23 ± 0.02,+1.17 ± 0.02
aminomethyl,3.22 ± 0.03,+1.20 ± 0.03
cyanomethyl,3.26 ± 0.03,+1.26 ± 0.03
trifluoromethoxy,3.26 ± 0.04,+1.25 ± 0.04
methylthio,3.27 ± 0.03,+1.25 ± 0.03
difluoromethyl,3.26 ± 0.03,+1.22 ± 0.03
methoxy,3.19 ± 0.02,+1.26 ± 0.02
dihydroxyboryl,3.33 ± 0.03,+1.31 ± 0.03
trifluoromethyl,3.23 ± 0.03,+1.15 ± 0.03
formyl,3.21 ± 0.02,+1.10 ± 0.02
cyclopropyl,3.17 ± 0.02,+1.25 ± 0.02
acetoxy,3.21 ± 0.02,+1.19 ± 0.02
H,3.18 ± 0.01,+1.16 ± 0.01
methyl,3.20 ± 0.01,+1.16 ± 0.01
2-furyl,3.19 ± 0.02,+1.13 ± 0.02
amino,3.18 ± 0.02,+1.19 ± 0.02
dimethylphosphino,3.23 ± 0.03,+1.15 ± 0.03
chloro,3.21 ± 0.02,+1.15 ± 0.02
tert-butyl,3.19 ± 0.02,+1.23 ± 0.02
methoxycarbonyl,3.19 ± 0.02,+1.14 ± 0.02
methylsulfonyl,3.31 ± 0.03,+1.17 ± 0.03